Calculated reaction energies (gas phase, no zero-point energy; products apart; closed-shell steps only; from a machine-learned potential, ±0.6 kcal/mol)

{"reactant": "CO/C(C=S)=C(/N)CS", "reactions_kcal_mol": [{"product": "CO/C(=C/S)C(=N)CS", "reaction_energy": 7, "type": "[1,5] hydrogen shift"}, {"product": "CO/C(=C/S)C1(N)CS1", "reaction_energy": 10}, {"product": "CO[C@H](C=S)[C@]1(N)CS1", "reaction_energy": 14}, {"product": "COC(=C\\S)/C(N)=C/S", "reaction_energy": 6, "type": "[1,5] hydrogen shift"}, {"product": "CC(N)(CS)C(=O)C=S", "reaction_energy": -5, "type": "[1,3] shift of a group"}]}

---

{"reactant": "S=C[C@]12COC[C@H]1C2", "reactions_kcal_mol": [{"product": "S/C=C1/CC=COC1", "reaction_energy": -6}, {"product": "C=C1COC/C1=C/S", "reaction_energy": -2}, {"product": "CC1COCC1=C=S", "reaction_energy": -1}, {"product": "CC1COC=C1C=S", "reaction_energy": -14}, {"product": "S=C=C1CCCOC1", "reaction_energy": -3}]}

---

{"reactant": "C=CC(CN)(NC)OC", "reactions_kcal_mol": [{"product": "C/C=C(\\CN)NC.C=O", "reaction_energy": 8, "type": "loss of formaldehyde"}, {"product": "C/C=C(\\CN)OC.C=N", "reaction_energy": 15}, {"product": "C=C=C(CN)NC.CO", "reaction_energy": 29, "type": "loss of methanol"}, {"product": "C=C/C(=C\\N)OC.CN", "reaction_energy": 16, "type": "loss of methylamine"}, {"product": "C=CC(NC)OC.C=N", "reaction_energy": 23}, {"product": "C=C/C(=N\\C)OC.CN", "reaction_energy": 8, "type": "loss of methylamine"}]}

---

{"reactant": "OCC1(F)CC=NC1", "reactions_kcal_mol": [{"product": "F.OCC1=CC=NC1", "reaction_energy": 12, "type": "loss of hydrogen fluoride"}, {"product": "F.OCC1=CN=CC1", "reaction_energy": 14, "type": "loss of hydrogen fluoride"}, {"product": "F[C@]12CN[C@H](C1)OC2", "reaction_energy": 4}, {"product": "F.O/C=C1/CC=NC1", "reaction_energy": 14, "type": "loss of hydrogen fluoride"}, {"product": "[C-]#[N+]CC(C)(F)CO", "reaction_energy": 16}, {"product": "CC1(F)CN=COC1", "reaction_energy": -3}, {"product": "C=O.FC1CC=NC1", "reaction_energy": 23, "type": "loss of formaldehyde"}]}

---

{"reactant": "CCN(CO)[SiH2]C", "reactions_kcal_mol": [{"product": "C=O.CCN[SiH2]C", "reaction_energy": 18, "type": "loss of formaldehyde"}, {"product": "C=[N+](CC)[SiH-]C.O", "reaction_energy": 47, "type": "loss of water"}, {"product": "C=C.C[SiH2]NCO", "reaction_energy": 20, "type": "loss of ethylene"}]}

---

{"reactant": "C1=C2SC2CC1", "reactions_kcal_mol": [{"product": "S=C1C=CCC1", "reaction_energy": -43}]}

---

{"reactant": "CS/C=C(\\P)C(C)(S)C=N", "reactions_kcal_mol": [{"product": "CS[C@H]1P[C@H]1[C@](C)(S)C=N", "reaction_energy": 1}, {"product": "CSC[C@]1(P)S[C@@]1(C)C=N", "reaction_energy": -2}, {"product": "C=N.CS/C=C(\\P)C(C)=S", "reaction_energy": 18}, {"product": "CS[C@H]1N=C[C@@](C)(S)[C@@H]1P", "reaction_energy": -13}, {"product": "CSC[C@]1(P)N=C[C@@]1(C)S", "reaction_energy": 10}]}

---

{"reactant": "C=NC(=C)N=C=NN", "reactions_kcal_mol": [{"product": "NN=C=NC1=NCC1", "reaction_energy": 0, "type": "ring closure (ring of 4)"}, {"product": "C=N/C(CN)=N/C#N", "reaction_energy": -37, "type": "[1,5] shift of a group"}, {"product": "C#N.C=C=N/C=N/N", "reaction_energy": 9, "type": "loss of hydrogen cyanide"}]}